[1,5] hydrogen shift, calculated (electronic energies, gas phase; closed-shell steps only)

(barrier, reaction energy; kJ/mol)
NCC1=C(CN)C(Cl)C=C1 → NCC1=CCC(Cl)=C1CN: 133 ± 3, -14 ± 3
C/C=C(C)/C=C(\O)CO → CC/C(C)=C\C(=O)CO: 96 ± 2, -49 ± 2
O=C1CCC=C1OCl → OC1=C(OCl)C=CC1: 417 ± 2, 51 ± 2
CCC/C(N)=C(/C=O)OCC → CCCC(=N)/C(=C\O)OCC: 37 ± 3, 22 ± 3
CC#CC(=S)C(=O)Br → C=C=C=C(S)C(=O)Br: 225 ± 2, 24 ± 2
C=NC1=C(O)C(C)=CC1 → C=NC1C=CC(C)=C1O: 175 ± 3, 54 ± 3
C/C(C=O)=C(O)/C=C/C=O → CC(=C=O)/C(O)=C\CC=O: 163 ± 2, 39 ± 2
C=C/C(N)=C(/C)C(O)=S → C=C=C(N)/C(C)=C(/O)S: 170 ± 3, 143 ± 3
COC(=O)/C=N/N → CO/C(O)=C\N=N: 353 ± 2, 112 ± 2
CC/C(=C/C(=O)O)CC#N → CC/C(C=C(O)O)=C\C#N: 141 ± 3, 80 ± 3